Calculated barriers (gas phase, no zero-point energy)

**CC#CC(C)(N)NPC**

| product | barrier (kcal/mol) | kind |
|---|---|---|
| CC#CC(C)([NH3+])[N-]PC | 49 ± 1 | [1,3] hydrogen shift |
| CC#C/C(C)=N\PC.N | 49 ± 1 | loss of ammonia |
| CC#C/C(C)=N/PC.N | 54 ± 1 | loss of ammonia |
| C#CC.CP/N=C(/C)N | 66 ± 1 |  |
| C/C=C1/N(PC)C1(C)N | 83 ± 2 |  |